Isomers by computed energy, kcal/mol (electronic energies, gas phase; best shapes found; machine-learned potential, ±0.7 kcal/mol)

C=C/N=C(\C)OCC < CCOC1=NC(C)C1 < C=C(/N=C/C)OCC
0.0, 4.9, 7.0

C[C@@H]1C[C@@H](SBCCC=S)O1 < CC(O)C/C=[S+]/[BH-]1CC1C=S < C=C([BH2-][SH+]C1CC(C)O1)C=S < CC1CC([SH+][BH-]2CC2C=S)O1
0.0, 19.2, 31.4, 32.9

CCC(C)CNC(N)=O < CCC(CN)CC(N)=O < NC[C@@H]1CC[C@@](N)(O)C1 < CCC(CN)CC(=N)O < CCC(/C=C(/N)O)CN
0.0, 6.5, 18.5, 20.6, 34.2

ClC12CCN=C1OCCN2 < ClC12NCC=C1NCCO2 < OCCNC1=CCN=C1Cl < O=CCNC1=C(Cl)NCC1
0.0, 6.7, 11.2, 19.1